Calculated reactions, lowest barriers found (gas phase, no zero-point energy; reactants and products apart; ±0.6 kcal/mol)

Reactant: CN1C=NCC1.CP(C)N
Product: CNCC/N=C\NP(C)C
Barrier: 50 kcal/mol
Reaction energy: 2 kcal/mol

Reactant: BS[C@@]1(N)COC[C@H]1F
Product: F[BH2-]S[C@@]12COC[C@@H]1[NH2+]2
Barrier: 28 kcal/mol
Reaction energy: -3 kcal/mol

Reactant: BS[C@@]1(N)COC[C@H]1F
Product: BSC1(N)C=COC1.F
Barrier: 67 kcal/mol
Reaction energy: 10 kcal/mol

Reactant: BS[C@@]1(N)COC[C@H]1F
Product: BSC1([NH3+])COC[C-]1F
Barrier: 73 kcal/mol
Reaction energy: 70 kcal/mol

Reactant: BS[C@@]1(N)COC[C@H]1F
Product: BS[C@H]1OC[C@@H](F)[C@H]1N
Barrier: 80 kcal/mol
Reaction energy: 0 kcal/mol